Lowest calculated barriers found (gas phase, no zero-point energy; products apart; closed-shell steps only)

From C=NC(C)(C)/C=C/CO
  C#N.CC(C)=CCCO   activation energy 44 ± 1 kcal/mol   energy change 0 ± 1 kcal/mol  (loss of hydrogen cyanide)
  CN1C(/C=C\O)C1(C)C   activation energy 67 ± 1 kcal/mol   energy change 0 ± 1 kcal/mol
  C#CCO.CN=C(C)C   activation energy 68 ± 1 kcal/mol   energy change 35 ± 1 kcal/mol
  C=N.CC(C)=C/C=C/O   activation energy 78 ± 1 kcal/mol   energy change 12 ± 1 kcal/mol
  C=N.CC(C)=C/C=C\O   activation energy 80 ± 1 kcal/mol   energy change 12 ± 1 kcal/mol

From C=C(C)C(C)(N)CNO
  C=NO.CC(C)=C(C)N   activation energy 43 ± 1 kcal/mol   energy change 8 ± 1 kcal/mol
  C=C(C)C(C)(N)C[NH2+][O-]   activation energy 51 ± 1 kcal/mol   energy change 17 ± 1 kcal/mol  ([1,2] hydrogen shift)
  CC1(N)CNOC1(C)C   activation energy 54 ± 1 kcal/mol   energy change -14 ± 1 kcal/mol
  C=C(C)C(C)(N)C=N.O   activation energy 61 ± 1 kcal/mol   energy change -26 ± 1 kcal/mol  (loss of water)
  C=C(C)C(=C)CNO.N   activation energy 75 ± 1 kcal/mol   energy change 14 ± 1 kcal/mol  (loss of ammonia)
  C.C=C(C)C(=N)CNO   activation energy 86 ± 2 kcal/mol   energy change 10 ± 1 kcal/mol  (loss of methane)

From CCCN(NCl)C(C)(N)O
  CCCN(NCl)C(C)=N.O   activation energy 46 ± 1 kcal/mol   energy change 6 ± 1 kcal/mol  (loss of water)

From CC[C@@H](C)N1N=CCS[C@@H]1C
  C[CH-]/[N+](=N\[C@H]1CS1)[C@H](C)CC   activation energy 41 ± 1 kcal/mol   energy change 29 ± 1 kcal/mol  ([1,4] shift of a group)
  C=C/N=[N+](/[C@H](C)CC)[C@@H](C)[S-]   activation energy 47 ± 1 kcal/mol   energy change 40 ± 1 kcal/mol  (ring opening)
  CC/C(C)=N\C(C)SCC=N   activation energy 80 ± 1 kcal/mol   energy change -8 ± 1 kcal/mol